Lowest calculated barriers found (gas phase, no zero-point energy; products apart)

**N=C1OC=CPC1O**
* N=c1cpcco1.O, activation energy 2.31 ± 0.02 eV; ΔE = +0.17 ± 0.02 eV  (loss of water)
* N=C(C=O)OCC=P, activation energy 2.60 ± 0.02 eV; ΔE = +0.69 ± 0.02 eV
* N#CC(O)P/C=C\O, activation energy 2.68 ± 0.02 eV; ΔE = +0.30 ± 0.02 eV
* N#CC(O)PCC=O, activation energy 2.69 ± 0.03 eV; ΔE = -0.06 ± 0.02 eV
* N=CC(O)/P=C\C=O, activation energy 2.73 ± 0.02 eV; ΔE = +0.57 ± 0.02 eV
* N=C1O[C@@H]2CP[C@H]1O2, activation energy 2.87 ± 0.02 eV; ΔE = -0.37 ± 0.02 eV
* N=C(C=O)O/C=C\P, activation energy 3.62 ± 0.03 eV; ΔE = +0.66 ± 0.03 eV
* N=CO/C=C\PC=O, activation energy 4.33 ± 0.02 eV; ΔE = +0.66 ± 0.02 eV

**OC12NN1CS2**
* C=NNC(O)=S, activation energy 0.94 ± 0.02 eV; ΔE = -1.61 ± 0.02 eV
* [NH-][N+]1=C(O)SC1, activation energy 1.61 ± 0.02 eV; ΔE = +0.30 ± 0.02 eV  (ring opening)
* OC1=NN1CS, activation energy 1.74 ± 0.02 eV; ΔE = +0.25 ± 0.02 eV
* O=C1NN1CS, activation energy 1.82 ± 0.02 eV; ΔE = -0.40 ± 0.02 eV
* NN1CSC1=O, activation energy 1.94 ± 0.02 eV; ΔE = -1.76 ± 0.02 eV

**CO[C@@H](C)[C@@]1(O)CO1**
* COC(C)C(=O)CO, activation energy 1.63 ± 0.02 eV; ΔE = -0.82 ± 0.01 eV
* CO[C@@H](C)[C@H](O)C=O, activation energy 1.91 ± 0.01 eV; ΔE = -0.72 ± 0.02 eV
* CO/C(C)=C(/O)CO, activation energy 2.65 ± 0.01 eV; ΔE = -0.30 ± 0.01 eV
* COC(=O)C(C)OC, activation energy 2.76 ± 0.02 eV; ΔE = -1.20 ± 0.01 eV
* C=CC1(O)CO1.CO, activation energy 3.12 ± 0.01 eV; ΔE = +0.85 ± 0.01 eV  (loss of methanol)

**CCC/C(=N/N)OC**
* CCC/C([O-])=N/[NH2+]C, activation energy 2.25 ± 0.09 eV; ΔE = -0.27 ± 0.02 eV  ([1,4] shift of a group)
* C=C.C=C(NN)OC, activation energy 2.74 ± 0.02 eV; ΔE = +1.64 ± 0.02 eV  (loss of ethylene)
* CC/C=C(\NN)OC, activation energy 2.96 ± 0.02 eV; ΔE = +0.56 ± 0.02 eV  ([1,3] hydrogen shift)